Computed activation energies (gas phase, electronic energies; relative to separate molecules; from a machine-learned potential, ±0.6 kcal/mol)

NNC(O)C=S
1. N=N.O/C=C/S; activation energy 35 kcal/mol
2. NN.O=CC=S; activation energy 43 kcal/mol
3. NN1[C@H](O)[C@H]1S; activation energy 48 kcal/mol
4. NN[C@H]1O[C@H]1S; activation energy 55 kcal/mol
5. N/N=C/C=S.O; activation energy 64 kcal/mol  (loss of water)
6. C=S.NNC=O; activation energy 66 kcal/mol
7. NN/C(O)=C\S; activation energy 69 kcal/mol  ([1,3] hydrogen shift)

C/N=C1\OCC1(C)C
1. C=C(C)C.CN=C=O; activation energy 55 kcal/mol  (retro-[2+2] cycloaddition)

C[SiH2]/C(SC)=C(/N)O
1. C[SiH2]C(=C=O)SC.N; activation energy 42 kcal/mol  (loss of ammonia)
2. C[SiH2]/C(SC)=C(/[NH3+])[O-]; activation energy 42 kcal/mol  ([1,3] hydrogen shift)
3. C[SiH2]C(SC)C(N)=O; activation energy 44 kcal/mol  ([1,3] hydrogen shift)
4. C.CSC(=[SiH2])C(N)=O; activation energy 45 kcal/mol  (loss of methane)
5. C.C[SiH2]C(=S)C(=N)O; activation energy 64 kcal/mol  (loss of methane)
6. C[SiH2]C(=C=N)SC.O; activation energy 65 kcal/mol  (loss of water)
7. CS[SiH](C)/C=C(\N)O; activation energy 77 kcal/mol

CC1=NNB1C(S)C#N
1. C/C=N/NB1SC1C#N; activation energy 26 kcal/mol
2. C/C(=[BH-]/C(S)C#N)[N+]#N; activation energy 60 kcal/mol
3. CC1=NNB1C1SC1=N; activation energy 69 kcal/mol

Cc1n[nH]c(CO)c1C
1. Cc1[nH]nc(CO)c1C; activation energy 49 kcal/mol  ([1,5] hydrogen shift)
2. CC1=C(C)C(CO)N=N1; activation energy 56 kcal/mol  ([1,5] hydrogen shift)
3. CC1=NN[C@]2(CO2)[C@@H]1C; activation energy 67 kcal/mol
4. C=c1[nH]nc(C)c1=C.O; activation energy 78 kcal/mol  (loss of water)
5. C=C1NNC(CO)=C1C; activation energy 84 kcal/mol  ([1,3] hydrogen shift)
6. CC1=C(C)/C(=C/O)NN1; activation energy 105 kcal/mol  ([1,5] hydrogen shift)

C=C(O)NCN.NCC1=C(Cl)N1
1. N=C(Cl)[C@]1(CN)C[C@]1(O)NCN; activation energy 9 kcal/mol
2. NCNC(=O)C[C@]1(CN)N[C@H]1Cl; activation energy 11 kcal/mol  (addition)
3. NC/N=C(\O)C[C@]1(Cl)N[C@H]1CN; activation energy 13 kcal/mol  (addition)
4. C=C(NCN)OC1(CN)[NH2+][C-]1Cl; activation energy 19 kcal/mol  (addition)